[R]c1ccco1 with 1,3-butadiene ([4+2] cycloaddition): calculated barriers for 5 substituents R (electronic energies, gas phase; relative to separate molecules; lowest routes found)

R = methoxymethyl: C=CC=C.COCc1ccco1 → C=C[C@H]1C[C@H]2C=C[C@]1(COC)O2

barrier, kJ/mol
C=CC=C.Fc1ccco1 → C=C[C@H]1C[C@H]2C=C[C@]1(F)O2: 94 ± 3
C=CC=C.CS(=O)c1ccco1 → C=CC1CC2C=CC1(S(C)=O)O2: 94 ± 4
C=CC=C.C=CCc1ccco1 → C=CC[C@]12C=C[C@H](C[C@@H]1C=C)O2: 99 ± 2
C=CC=C.COCc1ccco1 → C=C[C@H]1C[C@H]2C=C[C@]1(COC)O2: 102 ± 2
C=CC=C.c1ccoc1 → C=C[C@H]1C[C@H]2C=C[C@@H]1O2: 102 ± 2